Calculated reactions, lowest barriers found (gas phase, electronic energies; products apart; closed-shell steps only)

From C[Si](C)(C)CC(=O)OC(=O)CCl
- C[Si](C)(C)CC(=O)O/C(O)=C\Cl: Ea = 70.5 ± 0.8 kcal/mol, energy change 14.7 ± 0.8 kcal/mol
- C[Si](C)(C)/C=C(\O)OC(=O)CCl: Ea = 70.8 ± 0.8 kcal/mol, energy change 17.7 ± 0.8 kcal/mol
- C[Si](C)(C)COC(=O)CCl.[C-]#[O+]: Ea = 92.9 ± 0.9 kcal/mol, energy change 19.4 ± 0.8 kcal/mol

* * *

From O=C(CBr)OC(=O)COC(F)(F)F
- O=C(O)CBr.O=C=COC(F)(F)F: Ea = 40.2 ± 0.9 kcal/mol, energy change 35.8 ± 0.9 kcal/mol
- O=C(O)COC(F)(F)F.O=C=CBr: Ea = 41.2 ± 0.9 kcal/mol, energy change 28.0 ± 0.9 kcal/mol
- O=C(COC(F)(F)F)O/C(O)=C\Br: Ea = 72.6 ± 0.9 kcal/mol, energy change 16.2 ± 0.9 kcal/mol
- O=C(CBr)O/C(O)=C\OC(F)(F)F: Ea = 72.9 ± 0.9 kcal/mol, energy change 16.3 ± 0.9 kcal/mol
- O=C(CF)OC(=O)CBr.O=C(F)F: Ea = 82.0 ± 0.9 kcal/mol, energy change 11.4 ± 0.9 kcal/mol

* * *

From CC(=O)OC(=O)CC1CO1
- CC(=O)O.O=C=CC1CO1: Ea = 37.9 ± 0.4 kcal/mol, energy change 25.2 ± 0.4 kcal/mol
- C=C=O.O=C(O)CC1CO1: Ea = 39.0 ± 0.4 kcal/mol, energy change 25.3 ± 0.4 kcal/mol
- C=C(OCC=O)OC(C)=O: Ea = 53.3 ± 0.4 kcal/mol, energy change 7.2 ± 0.4 kcal/mol
- CC(=O)OC(=O)/C=C\CO: Ea = 55.0 ± 0.4 kcal/mol, energy change -11.3 ± 0.4 kcal/mol
- CC(=O)OC(=O)/C=C/CO: Ea = 55.2 ± 0.4 kcal/mol, energy change -11.8 ± 0.4 kcal/mol
- CC(=O)CC(=O)OC(C)=O: Ea = 61.1 ± 2.0 kcal/mol, energy change -29.2 ± 0.4 kcal/mol
- CC(=O)OC(=O)CCC=O: Ea = 62.1 ± 2.0 kcal/mol, energy change -24.9 ± 0.4 kcal/mol
- CC(=O)CC1CO1.O=C=O: Ea = 70.3 ± 0.4 kcal/mol, energy change -7.9 ± 0.4 kcal/mol
- CC(=O)OCC1CO1.[C-]#[O+]: Ea = 91.6 ± 0.4 kcal/mol, energy change 12.0 ± 0.4 kcal/mol

* * *

From CN(C)CC(=O)OC(=O)COC(F)(F)F
- CN(C)CC(=O)O.O=C=COC(F)(F)F: Ea = 40.7 ± 1.1 kcal/mol, energy change 35.0 ± 1.1 kcal/mol
- CN(C)/C=C(\O)OC(=O)COC(F)(F)F: Ea = 84.0 ± 1.1 kcal/mol, energy change 14.4 ± 1.1 kcal/mol

* * *

From CC(C)(C)CC(=O)OC(=O)C[N+](=O)[O-]
- CC(C)(C)CC(=O)OC(=O)/C=[N+](/[O-])O: Ea = 57.8 ± 1.0 kcal/mol, energy change 5.0 ± 1.0 kcal/mol
- CC(C)(C)CC(=O)OC(=O)/C=[N+](\[O-])O: Ea = 59.0 ± 1.0 kcal/mol, energy change 10.8 ± 1.0 kcal/mol
- C=[N+]([O-])OC(=O)OC(=O)CC(C)(C)C: Ea = 60.7 ± 1.0 kcal/mol, energy change 14.1 ± 1.0 kcal/mol
- CC(C)(C)CC(=O)OC(=O)CON=O: Ea = 67.1 ± 1.0 kcal/mol, energy change 0.4 ± 1.0 kcal/mol

* * *

From O=C(O)CCC(=O)OC(=O)C[SiH3]
- O=C(O)CCC(=O)O.O=C=C[SiH3]: Ea = 35.6 ± 0.8 kcal/mol, energy change 17.7 ± 0.8 kcal/mol
- O=C(O)C[SiH3].O=C=CCC(=O)O: Ea = 39.5 ± 0.8 kcal/mol, energy change 26.6 ± 0.8 kcal/mol
- O=C(O)CCC1O[SiH2]CC(=O)O1: Ea = 41.4 ± 0.8 kcal/mol, energy change -27.2 ± 0.8 kcal/mol
- O=C(C[SiH3])OC1(O)CC=C(O)O1: Ea = 57.9 ± 0.8 kcal/mol, energy change 22.9 ± 0.8 kcal/mol
- O.O=C=CCC(=O)OC(=O)C[SiH3]: Ea = 80.4 ± 0.8 kcal/mol, energy change 40.6 ± 0.8 kcal/mol
- O=C(O)C/C=C(\O)OC(=O)C[SiH3]: Ea = 81.2 ± 0.8 kcal/mol, energy change 15.8 ± 0.8 kcal/mol
- CCC(=O)OC(=O)C[SiH3].O=C=O: Ea = 83.0 ± 0.8 kcal/mol, energy change -4.5 ± 0.8 kcal/mol